Calculated reactions, lowest barriers found (gas phase, electronic energies; products apart; closed-shell steps only; from a machine-learned potential)

reaction, reaction energy, barrier (kJ/mol)
C#C[C@@H]1C[C@H]1F>>C#C/C=C/CF  -38 ± 2  254 ± 9
C#C[C@@H]1C[C@H]1F>>C#CC(F)C=C  -16 ± 2  260 ± 9
C#C[C@@H]1C[C@H]1F>>C#CC/C=C/F  -29 ± 2  272 ± 9
C#C[C@@H]1C[C@H]1F>>C#C/C(C)=C\F  -46 ± 2  317 ± 9
C#C[C@@H]1C[C@H]1F>>C#CC1=CC1.F  141 ± 2  331 ± 2
C#C[C@@H]1C[C@H]1F>>C#CC1C=C1.F  151 ± 2  335 ± 2
C#C[C@@H]1C[C@H]1F>>C=C=CC(=C)F  -56 ± 2  341 ± 2
c1ccc(C[C@@H]2C[C@H]2c2ccco2)cc1>>C=C(CCc1ccccc1)c1ccco1  -36 ± 3  301 ± 9
c1ccc(C[C@@H]2C[C@H]2c2ccco2)cc1>>C1=C[C@H]2C(=CC1)C[C@H]1[C@H](c3ccco3)[C@H]12  69 ± 3  409 ± 3
OC[C@@H]1C[C@H]1c1ccc(Cl)cc1>>C/C(=C/c1ccc(Cl)cc1)CO  -31 ± 4  294 ± 9
OC[C@@H]1C[C@H]1c1ccc(Cl)cc1>>Clc1ccc(CCC2CO2)cc1  21 ± 4  321 ± 4
OC[C@@H]1C[C@H]1c1ccc(Cl)cc1>>C[C@@H](c1ccc(Cl)cc1)[C@@H]1CO1  21 ± 4  324 ± 4
OC[C@@H]1C[C@H]1c1ccc(Cl)cc1>>CC(/C=C/O)c1ccc(Cl)cc1  -35 ± 4  337 ± 9
Nc1ccc([C@@H]2C[C@H]2N)cc1>>N=CCCc1ccc(N)cc1  -51 ± 3  226 ± 9
CC(=O)C[C@@H]1C[C@H]1CC#N>>CC(=O)C/C=C(/C)CC#N  -28 ± 3  303 ± 3
CC(=O)C[C@@H]1C[C@H]1CC#N>>CC(=O)C/C(C)=C\CC#N  -26 ± 3  318 ± 9
CC(=O)C[C@@H]1C[C@H]1CC#N>>C=C(C)O.N#CCC1=CC1  256 ± 3  325 ± 3
CC(=O)C[C@@H]1C[C@H]1CC#N>>CC(=O)CC(C)/C=C\C#N  -31 ± 3  347 ± 9
CC(=O)C[C@@H]1C[C@H]1CC#N>>C=C=O.C[C@@H]1C[C@H]1CC#N  118 ± 3  386 ± 3
CC(=O)C[C@@H]1C[C@H]1CC#N>>CC(=O)C[C@H]1[C@@H]2C[C]N[C@@H]21  172 ± 3  397 ± 3
Cc1ccc([C@@H]2C[C@H]2C(C)C)cc1>>C/C(=C/c1ccc(C)cc1)C(C)C  -24 ± 2  311 ± 9
Cc1ccc([C@@H]2C[C@H]2C(C)C)cc1>>C=C(Cc1ccc(C)cc1)C(C)C  -18 ± 2  325 ± 2